Reactions found by calculation (gas phase, no zero-point energy; products apart; ±3 kJ/mol)

C[N:1]1C(CO)=C(F)[CH2:2]1>>C/[N:1]=C(\CO)C(F)=[CH2:2]
broken N1–C2
Ea = 126 kJ/mol, reaction energy -76 kJ/mol

CN1C[C:1](F)=[C:2]1C[OH:3]>>CN1C[C@H:1](F)[C@:2]12C[O:3]2
broken O3–H4; formed C1–H4, C2–O3
Ea = 224 kJ/mol, reaction energy 1 kJ/mol

OCC1=[C:2](F)CN1[CH3:1]>>OC[C-]1[N+](=[CH2:1])C[CH:2]1F
broken C1–H3; formed C2–H3
Ea = 276 kJ/mol, reaction energy 50 kJ/mol

CN1C[C:1](F)=C1[CH2:2][OH:3]>>CN1C[C:1](F)([OH:3])C1=[CH2:2]
broken C2–O3; formed C1–O3
Ea = 280 kJ/mol, reaction energy -82 kJ/mol

C[N:1]1CC(F)=C1[CH2:2]O>>C[NH+:1]1CC(F)=C1[CH-:2]O
broken C2–H3; formed N1–H3
Ea = 325 kJ/mol, reaction energy 213 kJ/mol


CC[C:2](C)(OC[PH2:3])[BH2:1]>>CC[CH:2](C)OC[PH:3][BH2:1]
broken B1–C2, P3–H4; formed B1–P3, C2–H4
Ea = 134 kJ/mol, reaction energy -50 kJ/mol

BC(C)(CC)[O:1][CH2:2][PH2:3]>>BC(C)(CC)[OH:1].[CH2:2]=[PH:3]
broken O1–C2, P3–H4; formed O1–H4
Ea = 212 kJ/mol, reaction energy 54 kJ/mol


C=N[CH2:1][S:2][N:3](CC)C(F)=[O:4]>>C=N[CH:1]=[S:2].CC/[N:3]=C(\F)[OH:4]
broken C1–H5, S2–N3; formed O4–H5
Ea = 188 kJ/mol, reaction energy 101 kJ/mol

C=N[CH2:1][S:2][N:3](CC)C(=O)F>>C=N[CH:1]=[S:2].CC[NH:3]C(=O)F
broken C1–H4, S2–N3; formed N3–H4
Ea = 278 kJ/mol, reaction energy 16 kJ/mol

C=NCS[N:1](C(F)=[O:4])[CH2:2][CH3:3]>>C=NCS/[N:1]=C(/F)[OH:4].[CH2:2]=[CH2:3]
broken N1–C2, C3–H5; formed O4–H5
Ea = 298 kJ/mol, reaction energy 159 kJ/mol

C=NCS[N:1](C(=O)F)[CH2:2][CH3:3]>>C=NCS[NH:1]C(=O)F.[CH2:2]=[CH2:3]
broken N1–C2, C3–H4; formed N1–H4
Ea = 336 kJ/mol, reaction energy 102 kJ/mol


O=C=[C:1]=C1[O:2][CH:3]1F>>O=C=[C:1]1C(=[O:2])[CH:3]1F
broken O2–C3; formed C1–C3
Ea = 112 kJ/mol, reaction energy -38 kJ/mol

O=C=C=[C:1]1[O:2][CH:3]1[F:4]>>O=C=C=[C:1]([CH:3]=[O:2])[F:4]
broken C1–O2, C3–F4; formed C1–F4
Ea = 147 kJ/mol, reaction energy -92 kJ/mol

F[CH:3]1C(=C=C=[O:1])[O:2]1>>F[CH:3]1C(=[O:2])C#C[O:1]1
broken O2–C3; formed O1–C3
Ea = 240 kJ/mol, reaction energy 195 kJ/mol


CC1=N[C:1]2(Br)C(=C[NH:2]2)C1>>CC1=N[C:1](Br)=C(C=[NH:2])C1
broken C1–N2
Ea = 100 kJ/mol, reaction energy -143 kJ/mol

CC1=N[C:1]2([Br:2])NC=C2[CH2:3]1>>CC1=[CH:3]C2=CN[C:1]2=N1.[BrH:2]
broken C1–Br2, C3–H4; formed Br2–H4
Ea = 206 kJ/mol, reaction energy 168 kJ/mol

CC1=[N:1]C2(Br)C(=C[NH:2]2)C1>>CC1=[NH+:1]C2(Br)C(=C[N-:2]2)C1
broken N2–H3; formed N1–H3
Ea = 242 kJ/mol, reaction energy 149 kJ/mol


CC(/C(=N\[CH3:2])C(C)O)=[N:1]/C>>C/C(=C(/N=[CH2:2])C(C)O)[NH:1]C
broken C2–H3; formed N1–H3
Ea = 202 kJ/mol, reaction energy 39 kJ/mol

C/N=[C:2](\C(C)=[N:1]/C)[CH:3](C)[OH:4]>>CN=[C:2]=C(C)[NH:1]C.C[CH:3]=[O:4]
broken C2–C3, O4–H5; formed N1–H5
Ea = 225 kJ/mol, reaction energy 143 kJ/mol

C/N=C(C)\C(=N/C)[CH:1]([CH3:2])[OH:3]>>C/N=C(C)\C(=N/C)[CH:1]=[CH2:2].[OH2:3]
broken C1–O3, C2–H4; formed O3–H4
Ea = 298 kJ/mol, reaction energy 62 kJ/mol

C/N=[C:1](\C(=N/[CH3:3])C(C)O)[CH3:2]>>CN=[C:1]=C(N=[CH2:3])C(C)O.[CH4:2]
broken C1–C2, C3–H4; formed C2–H4
Ea = 376 kJ/mol, reaction energy 142 kJ/mol